Calculated reactions, lowest barriers found (gas phase, electronic energies; products apart; ±0.7 kcal/mol)

{
  "reactant": "CNC1=C(N)S[SiH](C)O1",
  "reactions_kcal_mol": [
    {
      "product": "CN=C=C(N)S[SiH](C)O",
      "barrier": 54,
      "reaction_energy": 17
    }
  ]
}

---

{
  "reactant": "CN[C@@H](C)[C@@]12C[C@@H]1CC2=O",
  "reactions_kcal_mol": [
    {
      "product": "C=CCC(=C=O)C(C)NC",
      "barrier": 32,
      "reaction_energy": 0
    },
    {
      "product": "C=C=O.CNC(C)C1=CC1",
      "barrier": 76,
      "reaction_energy": 52,
      "type": "retro-[2+2] cycloaddition"
    }
  ]
}